[1,4] shift of a group, calculated (gas phase, electronic energies; closed-shell steps only)

barrier, reaction energy in kcal/mol
CC1C=C=C(SON=O)CN1 | CC1C=C(N=O)C(=S=O)CN1 | 6.5 ± 0.8 | -47.5 ± 0.8
S=C(Cl)C1=C2NC21 | ClC1=C2C=[NH+][C-]2S1 | 21.9 ± 0.5 | 12.4 ± 0.5
B/C(OC1CC1)=C(/C)F | C/C(F)=C1/[BH2-]CCC=[O+]1 | 25.7 ± 0.7 | 8.2 ± 0.6
C/[O+]=C\c1ccccc1 | CC1C=CC=C[C+]1C=O | 56.5 ± 0.4 | 18.5 ± 0.4
C[BH-](C)N(C#[NH+])CC(F)F | CBN([C]NC)CC(F)F | 58.4 ± 0.7 | -1.1 ± 0.7
CS(=O)CC(N)[N+](=O)[O-] | CS(=O)(=O)CC(N)N=O | 64.4 ± 2.1 | -14.4 ± 0.6
C=CCN(C#[NH+])C(C)(C)C | C=CC[N+]([C]NC)=C(C)C | 85.9 ± 0.8 | 21.9 ± 0.7